Lowest calculated barriers found (gas phase, electronic energies; products apart; closed-shell steps only; from a machine-learned potential)

Start: C=C/C(CCl)=C(/C)CCl

| product | barrier (kcal/mol) | reaction energy (kcal/mol) | kind |
|---|---|---|---|
| C/C=C(CCl)\C(C)=C\Cl | 37.6 ± 0.7 | -2.0 ± 0.6 | [1,5] hydrogen shift |
| C=C(C)/C(=C\CCl)CCl | 42.8 ± 0.6 | -0.1 ± 0.6 | [1,5] shift of a group |
| C=CC(=C)C(=C)CCl.Cl | 47.4 ± 0.6 | +17.7 ± 0.6 | loss of hydrogen chloride |
| C=CC(=C)C(C)(Cl)CCl | 49.5 ± 0.6 | +0.7 ± 0.6 | [1,3] shift of a group |
| C=C/C(=C/Cl)C(=C)C.Cl | 57.9 ± 0.6 | +15.9 ± 0.6 | loss of hydrogen chloride |
| C=C(CCl)/C(=C\C)CCl | 68.5 ± 0.6 | +0.8 ± 0.6 | [1,5] hydrogen shift |

Start: CC(=O)C1N=C=CO1

| product | barrier (kcal/mol) | reaction energy (kcal/mol) | kind |
|---|---|---|---|
| CC(=O)C=[N+]=C=C[O-] | 5.5 ± 2.1 | -38.0 ± 2.1 | ring opening |

Start: S=C=CC1=NCOC1

| product | barrier (kcal/mol) | reaction energy (kcal/mol) | kind |
|---|---|---|---|
| [S-]/C=C/C1=NC[O+]=C1 | 47.5 ± 0.6 | +25.4 ± 2.2 | [1,4] hydrogen shift |
| SC1=CC12COC=N2 | 57.2 ± 0.7 | +23.7 ± 0.6 |  |
| C=NC(C=O)C=C=S | 63.6 ± 0.6 | +14.7 ± 0.6 |  |
| SC1=CC2=NCOC12 | 84.7 ± 0.6 | +27.4 ± 0.6 |  |

Start: C#COCOC(C)N

| product | barrier (kcal/mol) | reaction energy (kcal/mol) | kind |
|---|---|---|---|
| C=C1OCOC1(C)N | 63.3 ± 2.1 | -43.7 ± 0.6 |  |
| CC1NC[C]OCO1 | 67.0 ± 2.1 | +14.9 ± 0.6 |  |
| C.C#COCOC=N | 105.1 ± 0.6 | +15.3 ± 0.6 | loss of methane |